Calculated reactions, lowest barriers found (gas phase, no zero-point energy; closed-shell steps only)

C=CC1=NC(N)N(C)OC1

| product | barrier (kcal/mol) | reaction energy (kcal/mol) |
|---|---|---|
| C=CC(=C/ONC)/N=C/N | 59.4 ± 0.7 | 11.0 ± 0.7 |
| C=C/C(CO)=N/C(N)=N/C | 64.1 ± 2.1 | -33.5 ± 0.7 |
| C=CC1=NC(N)(NC)OC1 | 64.5 ± 0.7 | -38.9 ± 0.7 |
| C=C/C(CO)=N/C(N)N=C | 66.2 ± 0.7 | -15.0 ± 0.7 |
| C=C/C(C=O)=N/C(N)NC | 69.2 ± 2.1 | -19.5 ± 0.7 |
| C/C=C1/CON(C)C(N)=N1 | 75.5 ± 0.7 | -11.5 ± 0.7 |